Calculated reactions and barriers (gas phase, no zero-point energy; reactants and products apart; closed-shell steps only; from a machine-learned potential)

C[O+:4]1[BH2-:1][C:2](C=O)(CO)[CH2:3]1>>C[O:4][BH2:1].O=C[C:2](CO)=[CH2:3]
broken B1–C2, C3–O4
barrier 20.1 ± 0.6 kcal/mol, ΔE -13.3 ± 0.6 kcal/mol

C[O+]1[BH2-][C:1](C=[O:2])([CH2:3][OH:4])C1>>C[O+]1[BH2-]/[C:1](=C/[OH:2])C1.[CH2:3]=[O:4]
broken C1–C3, O4–H5; formed O2–H5
barrier 43.2 ± 0.6 kcal/mol, ΔE 35.8 ± 0.7 kcal/mol

C[O+]1[BH2-]C(C[OH:3])([CH:1]=[O:2])C1>>C[O+]1[BH2-][C@]2(C1)C[O:3][C@H:1]2[OH:2]
broken O3–H4; formed C1–O3, O2–H4
barrier 56.2 ± 0.7 kcal/mol, ΔE 16.8 ± 0.6 kcal/mol

C[O+]1[BH2-][C:1]([CH:2]=O)([CH2:3]O)C1>>C[O+]1[BH2-]/[C:1](=[CH:3]/O)C1.[H:4][H:5].[O+]#[C-:2]
broken C1–C2, C2–H4, C3–H5; formed H4–H5
barrier 82.0 ± 0.8 kcal/mol, ΔE 41.0 ± 0.6 kcal/mol

C[O+]1[BH2-][C:1](C=O)([CH2:2][OH:3])C1>>C[O+]1[BH2-][CH:1](C=O)C1.[CH2:2]=[O:3]
broken C1–C2, O3–H4; formed C1–H4
barrier 90.1 ± 0.7 kcal/mol, ΔE 23.2 ± 0.6 kcal/mol

---

CCO/[CH:3]=N/[OH:4].CP[CH:2]=[CH2:1]>>CCO[C@@H:3](N=[O:4])[C@@H:2](PC)[CH3:1]
broken O4–H5; formed C1–H5, C2–C3
barrier 38.1 ± 0.7 kcal/mol, ΔE -7.4 ± 0.7 kcal/mol

CCO/C=N/[OH:3].CP[CH:2]=[CH2:1]>>CCO/C=N/[O:3][CH:2](PC)[CH3:1]
broken O3–H4; formed C1–H4, C2–O3
barrier 51.8 ± 0.7 kcal/mol, ΔE -18.4 ± 0.7 kcal/mol

CP[CH:2]=[CH2:1].C[CH2:3][O:4]/C=[N:5]/O>>CP[CH:2]([CH2:1][N:5](O)C=[O:4])[CH2:3]C
broken C3–O4; formed C1–N5, C2–C3
barrier 64.6 ± 0.8 kcal/mol, ΔE -35.4 ± 0.7 kcal/mol

---

C/C(=C/C#N)[O:1][C:2](F)(CBr)[NH2:3]>>C/C(=C/C#N)[OH:1].F[C:2](CBr)=[NH:3]
broken O1–C2, N3–H4; formed O1–H4
barrier 39.8 ± 0.8 kcal/mol, ΔE 11.1 ± 0.8 kcal/mol

C/C(=C/C#N)O[C:1](CBr)([NH2:2])[F:3]>>C/C(=C/C#N)O[C:1](CBr)=[NH:2].[FH:3]
broken C1–F3, N2–H4; formed F3–H4
barrier 45.1 ± 0.8 kcal/mol, ΔE 11.5 ± 0.8 kcal/mol

N#C/[CH:2]=C(\OC(N)(F)CBr)[CH3:1]>>N#C[CH2:2]C(OC(N)(F)CBr)=[CH2:1]
broken C1–H3; formed C2–H3
barrier 78.6 ± 0.8 kcal/mol, ΔE 4.8 ± 0.8 kcal/mol

---

FC[C@@:1]12C[C@@H:2]1N2S>>FC[CH:1]1C[C:2]N1S
broken C1–C2, C2–H3; formed C1–H3
barrier 53.3 ± 0.6 kcal/mol, ΔE 3.5 ± 0.5 kcal/mol

FC[C@@:1]12C[C@@H:2]1N2[SH:3]>>FC[C:1]1=[N+]([S-:3])[CH2:2]C1
broken C1–C2, S3–H4; formed C2–H4
barrier 54.6 ± 0.5 kcal/mol, ΔE -36.0 ± 0.5 kcal/mol

---

CC[S:1][C:2](=O)[C:3](C)(C)[NH2:4]>>CC[SH:1].C[C:3](C)=[NH:4].[O+]#[C-:2]
broken S1–C2, C2–C3, N4–H5; formed S1–H5
barrier 55.3 ± 0.7 kcal/mol, ΔE 30.7 ± 0.6 kcal/mol

CCS[C:1](=[O:2])[C:3](C)(N)[CH3:4]>>CCS[C@@:1]1([CH3:4])[O:2][C@@:3]1(C)N
broken C3–C4; formed C1–C4, O2–C3
barrier 56.8 ± 0.7 kcal/mol, ΔE 26.8 ± 0.6 kcal/mol

CC(C)(N)C([S:3][CH2:2][CH3:1])=[O:4]>>CC(C)(N)C(=[S:3])[OH:4].[CH2:1]=[CH2:2]
broken C1–H5, C2–S3; formed O4–H5
barrier 58.5 ± 0.6 kcal/mol, ΔE 30.9 ± 0.6 kcal/mol

---

C=N[C@@H:1](C)[C@@](C)(Cl)[CH:2]=[C:3]=S>>C=N[C@@:1]1(C)[C@@](C)(Cl)[C@@H:2]1[CH:3]=S
broken C1–H4; formed C1–C2, C3–H4
barrier 43.7 ± 2.1 kcal/mol, ΔE 7.3 ± 0.7 kcal/mol